Loss of water, calculated (gas phase, no zero-point energy; closed-shell steps only)

(barrier; kcal/mol)
CCCC(O)(S)OC → CCCC(=S)OC.O: 37.2 ± 0.6
COC(O)(CCl)N(C)C → CO/C(=C\Cl)N(C)C.O: 54.5 ± 0.7
COC(C)(O)[Si](C)(C)C → C=C(OC)[Si](C)(C)C.O: 58.1 ± 0.6
C=C1CCC(CN(O)Cl)C1 → C=C1CCC(/C=N\Cl)C1.O: 61.9 ± 0.7
COC(C)(O)C(C)C → C=C(OC)C(C)C.O: 62.7 ± 0.3
C=C(C)C(C)(O)OC → C=C(C)C(=C)OC.O: 63.4 ± 0.3
COC(C)(O)CO → COCC(C)=O.O: 66.5 ± 0.3
COC(C)(O)C1CCC1 → COC(C)=C1CCC1.O: 67.1 ± 0.4
CCCC(O)OC → CC/C=C/OC.O: 67.7 ± 0.3
C=C(C)CC(O)OC → C=C(C)/C=C/OC.O: 67.7 ± 0.3
C#CCC(O)(CCl)OC → C#C/C=C(\CCl)OC.O: 67.9 ± 0.7
COC(O)CS(C)=O → CO/C=C/S(C)=O.O: 68.2 ± 0.6
COC(O)(CF)Cc1ccncc1 → CO/C(=C/c1ccncc1)CF.O: 69.7 ± 0.9
COC(O)(CSC)c1ccc(Cl)cc1 → CO/C(=C\SC)c1ccc(Cl)cc1.O: 69.8 ± 1.0
COC(O)(CN)CO → CO/C(=C\O)CN.O: 70.3 ± 0.6
COC(O)CCl → CO/C=C/Cl.O: 70.7 ± 0.4
CC(O)=C=C(N)C(=N)O → CC(O)=C=C(N)C#N.O: 71.3 ± 0.6
CO[C@](O)(CCC(=O)O)[C@@H]1CO1 → CO/C(=C\CC(=O)O)C1CO1.O: 71.6 ± 0.5
COC(O)(CCCO)OC → C=CCC(O)(OC)OC.O: 74.9 ± 0.4
COC(O)Cc1ccc(C)cc1 → CO/C=C/c1ccc(C)cc1.O: 75.6 ± 0.5
C#CC(O)(CC(=C)C)OC → C#C/C(=C/C(=C)C)OC.O: 77.2 ± 0.4
COC(O)(CS(C)(=O)=O)C(N)=O → CO/C(=C\S(C)(=O)=O)C(N)=O.O: 77.5 ± 0.8
CCC(O)(CCN)OC → CC/C(=C/CN)OC.O: 78.8 ± 0.7
COC(=O)C(C)(O)OC → C=C(OC)C(=O)OC.O: 79.6 ± 0.4
CC=C=C(NO)C(C)(O)Cl → C=C(Cl)C(=C=CC)NO.O: 81.1 ± 0.7